Reactions found by calculation (electronic energies, gas phase; relative to separate molecules; products apart, ions in contact; closed-shell steps only; machine-learned potential)

CS(C1=C[CH2:1]CS1(=O)=O)=[O:2] → C[S+](C1=S(=O)([O-])C[CH:1]=C1)[OH:2] (rearrangement): broken C1–H3; formed O2–H3; energy change +0.71 ± 0.03 eV   Ea = 2.71 ± 0.03 eV

CS(=O)C1=CC[CH2:1]S1(=O)=[O:2] → CS(=O)C1=CC[CH:1]=S1(=O)[OH:2] ([1,3] hydrogen shift): broken C1–H3; formed O2–H3; energy change +1.91 ± 0.03 eV   Ea = 2.85 ± 0.03 eV

O=S1(=[O:2])CCC=[C:1]1[S:3](=O)[CH3:4] → O=S1([OH:2])=[C:1]=CCC1.O=[S:3]=[CH2:4] (fragmentation): broken C1–S3, C4–H5; formed O2–H5; energy change +3.13 ± 0.03 eV   Ea = 3.21 ± 0.03 eV

O=S1(=O)CCC=C1S([CH3:1])=[O:2] → O=S1(=O)CCC=C1[S+]([CH2-:1])[OH:2] (rearrangement): broken C1–H3; formed O2–H3; energy change +1.35 ± 0.03 eV   Ea = 3.43 ± 0.03 eV

CS(=O)[C:3]1=C[CH2:2][CH2:1][S:4]1(=O)=O → CS(=O)#[C:3]/C=[CH:2]\[CH3:1].O=[S:4]=O (loss of sulfur dioxide): broken C1–S4, C2–H5, C3–S4; formed C1–H5; energy change +2.47 ± 0.03 eV   Ea = 3.83 ± 0.03 eV

---

CO[C@]1(C)C[C@@H](C)[C@H:1]2[NH:2][C@@H:3]12 → CO[C@]1(C)C[C@@H](C)[CH2:1][C:3]1=[NH:2] (rearrangement): broken C1–N2, C3–H4; formed C1–H4; energy change -0.72 ± 0.03 eV   Ea = 2.82 ± 0.09 eV

CO[C@]1(C)C[C@@H](C)[C@H:1]2[NH:2][C@@H:3]12 → CO[C@]1(C)C[C@@H](C)[CH:1]=[N:2][CH2:3]1 (rearrangement): broken C1–C3, N2–H4; formed C3–H4; energy change -0.52 ± 0.03 eV   Ea = 2.86 ± 0.03 eV

CO[C@]1(C)C[C@@H](C)[C@H:1]2[NH:2][C@@H:3]12 → CO[C@]1(C)C[C@@H](C)[C:1](=[NH:2])[CH2:3]1 (rearrangement): broken C1–H4, N2–C3; formed C3–H4; energy change -0.74 ± 0.03 eV   Ea = 2.89 ± 0.09 eV

---

CCC[C:1](C#N)([CH2:2][OH:3])[SiH2:4]CC → CCC[C:1](C#N)=[CH2:2].CC[SiH2:4][OH:3] (fragmentation): broken C1–Si4, C2–O3; formed O3–Si4; energy change -0.54 ± 0.03 eV   Ea = 1.68 ± 0.03 eV

CCC[C:1](C#[N:2])([SiH2]CC)[CH2:3][OH:4] → CCC[C:1](=C=[NH:2])[SiH2]CC.[CH2:3]=[O:4] (loss of formaldehyde): broken C1–C3, O4–H5; formed N2–H5; energy change +1.72 ± 0.03 eV   Ea = 2.13 ± 0.03 eV

CC[SiH2][C:3](C#[N:4])(CO)[CH2:2][CH2:1]C → CC[SiH2][C:3](=C=[NH:4])CO.C[CH:1]=[CH2:2] (loss of propene): broken C1–H5, C2–C3; formed N4–H5; energy change +1.96 ± 0.03 eV   Ea = 2.97 ± 0.03 eV

CCC[C:1](C#N)([SiH2]CC)[CH2:2][OH:3] → CCC[CH:1](C#N)[SiH2]CC.[CH2:2]=[O:3] (loss of formaldehyde): broken C1–C2, O3–H4; formed C1–H4; energy change +0.78 ± 0.03 eV   Ea = 3.94 ± 0.03 eV

---

N.O=S(Cl)([CH2:1]C1CCC1)=[O:2] → N.O=S(Cl)(=[CH:1]C1CCC1)[OH:2] (hydrogen shift, carried by another molecule): broken C1–H3; formed O2–H3; energy change +1.97 ± 0.03 eV   Ea = 1.79 ± 0.03 eV

O=[S:1](CC1CCC1)(=[O:2])[Cl:3].[NH3:4] → O=[S:1](CC1CCC1)([OH:2])=[NH:4].[ClH:3] (exchange): broken S1–Cl3, N4–H5, N4–H6; formed S1–N4, O2–H5, Cl3–H6; energy change +0.93 ± 0.03 eV   Ea = 2.49 ± 0.03 eV

---

CC(C)[CH2:1][S:2](=O)(=O)[Cl:3].OP(O)(O)=[O:4] → CC(C)[CH:1]=[S:2](=O)=O.O[P+](O)(O)[OH:4].[Cl-:3] (loss of chloride): broken C1–H5, S2–Cl3; formed H5–O4; energy change +0.74 ± 0.04 eV   Ea = 1.20 ± 0.04 eV

---

CC([NH:1]C1=CCCS1(=O)=O)=[O:2] → C/C(=[N:1]/C1=CCCS1(=O)=O)[OH:2] (rearrangement): broken N1–H3; formed O2–H3; energy change +0.39 ± 0.03 eV   Ea = 2.31 ± 0.04 eV

CC(=O)NC1=C[CH2:1]CS1(=O)=[O:2] → CC(=O)NC1=S(=O)([OH:2])C[CH:1]=C1 ([1,5] hydrogen shift): broken C1–H3; formed O2–H3; energy change +1.77 ± 0.03 eV   Ea = 2.97 ± 0.03 eV

CC(=O)NC1=CC[CH2:1]S1(=O)=[O:2] → CC(=O)NC1=CC[CH:1]=S1(=O)[OH:2] ([1,3] hydrogen shift): broken C1–H3; formed O2–H3; energy change +1.98 ± 0.04 eV   Ea = 3.07 ± 0.03 eV

O=S1(=O)CCC=C1[NH:1][C:2](=O)[CH3:3] → O=S1(=O)CCC=C1[N:1]=[C:2]=O.[CH4:3] (loss of methane): broken N1–H4, C2–C3; formed C3–H4; energy change +0.78 ± 0.03 eV   Ea = 3.76 ± 0.03 eV

O=C(NC1=[CH:1]CCS1(=O)=[O:2])[CH3:3] → O=C1NC2=S(=O)([OH:2])CC[CH:1]2[CH2:3]1 (rearrangement): broken C3–H4; formed C1–C3, O2–H4; energy change +1.69 ± 0.04 eV   Ea = 3.80 ± 0.04 eV